Calculated reaction path (gas phase, no zero-point energy; ±1.3 kJ/mol)

C[C@@H]1C=C[C@H](CO)C1 → C=O.CC1CC=CC1 (loss of formaldehyde)

20
reactant, positions in Å
C -0.26 1.35 -1.73
C -1.00 0.88 -0.48
C -0.35 1.35 0.79
C 0.07 0.35 1.57
C -0.18 -1.00 0.94
C 1.14 -1.69 0.61
O 1.95 -0.93 -0.28
C -1.02 -0.66 -0.31
H -0.15 2.43 -1.74
H 0.74 0.90 -1.76
H -0.79 1.05 -2.63
H -2.02 1.27 -0.53
H -0.25 2.40 1.03
H 0.57 0.47 2.52
H -0.72 -1.65 1.62
H 1.68 -1.91 1.53
H 0.95 -2.64 0.10
H 2.02 -0.05 0.09
H -0.62 -1.15 -1.20
H -2.05 -1.01 -0.17

20
transition state, 203 kJ/mol above the reactant
C -0.30 1.15 -1.89
C -0.84 0.79 -0.51
C 0.09 1.18 0.65
C -0.11 0.22 1.67
C -0.41 -1.01 1.07
C 1.39 -1.43 0.62
O 1.91 -0.48 -0.09
C -1.03 -0.73 -0.29
H -0.15 2.23 -1.98
H 0.65 0.65 -2.06
H -1.00 0.85 -2.67
H -1.79 1.30 -0.36
H 0.26 2.22 0.88
H 0.24 0.33 2.69
H -0.69 -1.87 1.65
H 1.84 -1.64 1.60
H 1.07 -2.32 0.09
H 1.18 0.65 0.28
H -0.53 -1.30 -1.08
H -2.09 -1.01 -0.30

20
product, 71 kJ/mol relative to the reactant
C -0.32 1.25 -1.81
C -0.88 0.85 -0.46
C 0.06 1.17 0.73
C -0.22 0.07 1.71
C -0.89 -0.94 1.14
C 2.05 -1.69 0.36
O 2.21 -1.13 -0.69
C -1.17 -0.66 -0.32
H -0.14 2.32 -1.86
H 0.63 0.73 -2.00
H -1.01 0.99 -2.61
H -1.81 1.38 -0.28
H -0.12 2.17 1.14
H 0.12 0.08 2.73
H -1.18 -1.85 1.64
H 2.48 -1.31 1.30
H 1.47 -2.62 0.43
H 1.11 1.14 0.41
H -0.50 -1.25 -0.95
H -2.19 -0.91 -0.61

Bond lengths, start to saddle to product (Å; atoms in order): C5–C6 1.53, 1.90, 3.13; O7–H18 0.96, 1.39, 2.75; C3–H18 2.84, 1.26, 1.10